Calculated reactions, lowest barriers found (gas phase, no zero-point energy; reactants and products apart)

C=CC(N=C=O)C(F)F
  N#COC/C=C/C(F)F   Ea = 45.5 ± 0.6 kcal/mol   ΔE = +26.8 ± 0.6 kcal/mol  ([3,3] sigmatropic shift)
  O=C1CCC(C(F)F)=N1   Ea = 66.1 ± 0.6 kcal/mol   ΔE = -9.3 ± 0.6 kcal/mol
  C=C/C(=C\F)N=C=O.F   Ea = 72.2 ± 0.6 kcal/mol   ΔE = +15.8 ± 0.6 kcal/mol  (loss of hydrogen fluoride)
  C=CC=C(F)F.N#CO   Ea = 72.8 ± 0.7 kcal/mol   ΔE = +42.3 ± 0.6 kcal/mol
  O=C1C=CC(C(F)F)N1   Ea = 76.4 ± 0.7 kcal/mol   ΔE = -14.6 ± 0.6 kcal/mol
  C=C=CC(F)F.N#CO   Ea = 79.0 ± 0.6 kcal/mol   ΔE = +52.5 ± 0.6 kcal/mol
  C=CC(=O)/N=C\C(F)F   Ea = 81.9 ± 0.6 kcal/mol   ΔE = +16.4 ± 0.6 kcal/mol  ([1,3] shift of a group)
  C=C/C(=N\[C]O)C(F)F   Ea = 94.1 ± 0.7 kcal/mol   ΔE = +49.8 ± 0.6 kcal/mol  ([1,4] hydrogen shift)

---

CN=C=C(O)CC(C)C
  C[NH+]=C=C([O-])CC(C)C   Ea = 34.0 ± 0.6 kcal/mol   ΔE = +5.4 ± 0.6 kcal/mol  ([1,4] hydrogen shift)
  C/N=C/C(=O)CC(C)C   Ea = 42.8 ± 0.6 kcal/mol   ΔE = -26.3 ± 0.6 kcal/mol  ([1,3] hydrogen shift)
  C/N=C/[C@]1(O)C[C@@H](C)C1   Ea = 45.0 ± 2.1 kcal/mol   ΔE = -13.9 ± 0.6 kcal/mol
  C[NH+]1[C-]=C(O)CC1(C)C   Ea = 56.4 ± 2.1 kcal/mol   ΔE = +24.3 ± 0.6 kcal/mol
  CC(C)CC=O.[C-]#[N+]C   Ea = 65.0 ± 0.6 kcal/mol   ΔE = 0.0 ± 0.6 kcal/mol
  C=NC#CCC(C)C.O   Ea = 75.3 ± 0.6 kcal/mol   ΔE = +17.1 ± 0.6 kcal/mol  (loss of water)

---

C=CCC(CC)N=N
  C=CCN/N=C/CC   Ea = 34.4 ± 0.6 kcal/mol   ΔE = +2.1 ± 0.6 kcal/mol  ([3,3] sigmatropic shift)
  C/C=C/N=N.C=CC   Ea = 61.1 ± 0.6 kcal/mol   ΔE = +20.3 ± 0.6 kcal/mol  (loss of propene)
  C=C=C.CC/C=N/N   Ea = 69.0 ± 0.6 kcal/mol   ΔE = +31.4 ± 0.6 kcal/mol
  CCC1=NNC(C)C1   Ea = 69.9 ± 0.6 kcal/mol   ΔE = -25.8 ± 0.6 kcal/mol

---

CCC1=C(C)C(O)=CC1C
  CCC1C(C)=CC(O)=C1C   Ea = 31.5 ± 0.4 kcal/mol   ΔE = +1.1 ± 0.4 kcal/mol  ([1,5] hydrogen shift)
  CCC1(C)C=CC(O)=C1C   Ea = 46.5 ± 0.4 kcal/mol   ΔE = +2.2 ± 0.4 kcal/mol  ([1,5] shift of a group)
  CCC1=C(C)C(=O)CC1C   Ea = 61.2 ± 0.4 kcal/mol   ΔE = -15.1 ± 0.4 kcal/mol  ([1,3] hydrogen shift)

---

SCCC1=[S+][BH2-]1
  [S+]#C[BH2-]CCS   Ea = 22.9 ± 0.4 kcal/mol   ΔE = +11.3 ± 0.4 kcal/mol
  SCCC1BS1   Ea = 29.6 ± 0.4 kcal/mol   ΔE = -18.9 ± 0.4 kcal/mol  ([1,2] hydrogen shift)
  B1SC12CCS2.[H][H]   Ea = 36.3 ± 0.4 kcal/mol   ΔE = +14.2 ± 0.4 kcal/mol  (loss of hydrogen)
  C=C1[BH2-][SH+]1.C=S   Ea = 41.2 ± 0.4 kcal/mol   ΔE = +34.0 ± 0.4 kcal/mol
  C=CC1=[S+][BH2-]1.S   Ea = 52.8 ± 0.4 kcal/mol   ΔE = +16.9 ± 0.4 kcal/mol  (loss of hydrogen sulfide)

---

CCC(C)(CO)NCN
  C=N.CCC(C)(N)CO   Ea = 49.8 ± 0.6 kcal/mol   ΔE = +17.4 ± 0.6 kcal/mol
  C=O.CCC(C)NCN   Ea = 91.1 ± 0.6 kcal/mol   ΔE = +22.7 ± 0.6 kcal/mol  (loss of formaldehyde)
  C/C(CO)=N/CN.CC   Ea = 104.7 ± 0.6 kcal/mol   ΔE = +17.1 ± 0.6 kcal/mol  (loss of ethane)

---

C=NO[C@@H](BC)[C@@](C)(O)F
  C=NO/C=C(/C)F.CBO   Ea = 29.9 ± 0.7 kcal/mol   ΔE = -10.4 ± 0.7 kcal/mol
  C=NO/C(BC)=C(/C)O.F   Ea = 45.5 ± 0.7 kcal/mol   ΔE = +15.8 ± 0.7 kcal/mol  (loss of hydrogen fluoride)
  C=NOC(BC)C(C)=O.F   Ea = 49.1 ± 0.7 kcal/mol   ΔE = +9.9 ± 0.7 kcal/mol  (loss of hydrogen fluoride)

---

CC(Br)SC=N.CN1PC1=C=S
  CC(Br)SC#N.CN1P/C1=C/S   Ea = 27.8 ± 0.8 kcal/mol   ΔE = -15.1 ± 0.8 kcal/mol